Calculated barriers (gas phase, no zero-point energy; relative to the pair in contact; from a machine-learned potential, ±0.8 kcal/mol)

reaction, barrier (kcal/mol)
CC(=O)OC(=O)CC(F)F.[N-]=[N+]=[N-] -> CC(=O)O/C([O-])=C/C(F)F.[N-]=[N+]=N | 11.9
CC(=O)OC(=O)CCCl.[N-]=[N+]=[N-] -> CC(=O)N=[N+]=[N-].O=C([O-])CCCl | 7.2
CC(=O)OC(=O)CCl.[BH4-] -> B.CC=O.O=C([O-])CCl | 17.0
CC(=O)OC(=O)CS(C)=O.[BH4-] -> B.CC=O.CS(=O)CC(=O)[O-] | 18.3
CC(=O)OC(=O)CF.[Br-] -> CC(=O)Br.O=C([O-])CF | 25.4
CC(=O)OC(=O)C[N+](=O)[O-].[Br-] -> CC(=O)OC(=O)CBr.O=N[O-] | 28.2